Calculated reaction energies (electronic energies, gas phase; products apart; closed-shell steps only)

Reactant: CPC/C(C)=N\SCC=O
Product: CPCC(C)=N.O=CC=S
Reaction energy: 80 ± 3 kJ/mol

Reactant: CPC/C(C)=N\SCC=O
Product: C=C(CPC)NSCC=O
Reaction energy: 38 ± 3 kJ/mol

Reactant: CPC/C(C)=N\SCC=O
Product: CS/N=C(/C)CP(C)C=O
Reaction energy: -4 ± 3 kJ/mol

Reactant: CN/C(=N/SC)C(C)O
Product: C=S.CNC(=N)C(C)O
Reaction energy: 82 ± 3 kJ/mol

Reactant: CN/C(=N/SC)C(C)O
Product: C.CN/C(C=O)=N/SC
Reaction energy: 59 ± 3 kJ/mol

Reactant: CN/C(=N/SC)C(C)O
Product: CCO.CN=C=NSC
Reaction energy: 130 ± 3 kJ/mol

Reactant: CN/C(=N/SC)C(C)O
Product: C.C/N=C(\N=S)C(C)O
Reaction energy: 170 ± 9 kJ/mol

Reactant: C#CC#CN(C)C(N)(O)O
Product: C#CC=C=NC.NC(=O)O
Reaction energy: -81 ± 3 kJ/mol

Reactant: C#CC#CN(C)C(N)(O)O
Product: C#CC#CN(C)C(N)=O.O
Reaction energy: -48 ± 3 kJ/mol

Reactant: C#CC#CN(C)C(N)(O)O
Product: C#CC=C=NC.N=C(O)O
Reaction energy: -4 ± 3 kJ/mol

Reactant: C#CC#CN(C)C(N)(O)O
Product: C#CC#CN(C)C(=O)O.N
Reaction energy: -35 ± 3 kJ/mol

Reactant: C#CC#CN(C)C(N)(O)O
Product: C#CC#CN(C)C(=N)O.O
Reaction energy: 31 ± 3 kJ/mol

Reactant: C=C(NC)C(C)C=O
Product: C/N=C1\C[C@H](O)[C@@H]1C
Reaction energy: 46 ± 2 kJ/mol

Reactant: C=C(NC)C(C)C=O
Product: C/N=C1/C[C@H](O)[C@H]1C
Reaction energy: 48 ± 2 kJ/mol

Reactant: C=C(NC)C(C)C=O
Product: C/N=C(/C)C(C)C=O
Reaction energy: 0 ± 2 kJ/mol

Reactant: C=C(NC)C(C)C=O
Product: CNC1=C(C)COC1
Reaction energy: 21 ± 2 kJ/mol

Reactant: C=C(NC)C(C)C=O
Product: C=C(NC)/C(C)=C/O
Reaction energy: 26 ± 2 kJ/mol

Reactant: C=C(NC)C(C)C=O
Product: C/N=C1\COCC1C
Reaction energy: 6 ± 2 kJ/mol

Reactant: C=C(NC)C(C)C=O
Product: C=CC(=C)NC.C=O
Reaction energy: 127 ± 2 kJ/mol

Reactant: C=C(NC)C(C)C=O
Product: C=C=NC.CCC=O
Reaction energy: 123 ± 2 kJ/mol